Calculated reaction path (gas phase, no zero-point energy; ±0.7 kcal/mol)

C/C=C(\Br)O/C(C)=C(\C)[SiH3] → C=C=C(C)[SiH3].CCC(=O)Br

23
reactant, positions in Å
C 2.98 1.28 2.47
C 1.66 0.69 2.13
C 1.30 0.15 0.97
Br 2.44 0.08 -0.55
O 0.12 -0.50 0.81
C -0.72 -0.06 -0.23
C -0.95 1.41 -0.25
C -1.26 -0.98 -1.04
C -0.90 -2.44 -0.92
Si -2.47 -0.49 -2.36
H 3.65 1.31 1.61
H 2.86 2.30 2.85
H 3.47 0.71 3.26
H 0.90 0.65 2.90
H -0.03 1.95 -0.48
H -1.70 1.68 -0.98
H -1.29 1.75 0.73
H -1.76 -3.03 -0.58
H -0.62 -2.85 -1.90
H -0.08 -2.60 -0.24
H -3.59 0.31 -1.83
H -3.02 -1.73 -2.95
H -1.82 0.29 -3.44

23
transition state, 49.3 kcal/mol above the reactant
C 2.69 1.81 1.87
C 1.60 0.79 1.72
C 1.66 -0.37 0.95
Br 3.15 -0.49 -0.34
O 0.73 -1.16 0.80
C -0.79 -0.10 -0.34
C -0.55 1.21 0.01
C -1.41 -1.06 -0.97
C -1.10 -2.54 -0.98
Si -2.85 -0.40 -1.97
H 3.17 2.02 0.91
H 2.29 2.74 2.26
H 3.46 1.47 2.56
H 0.91 0.69 2.55
H 0.51 1.19 0.77
H -0.20 1.86 -0.78
H -1.27 1.66 0.69
H -1.92 -3.09 -0.51
H -1.04 -2.89 -2.01
H -0.17 -2.75 -0.47
H -3.67 0.50 -1.14
H -3.67 -1.54 -2.42
H -2.36 0.34 -3.15

23
product, +5.0 kcal/mol relative to the reactant
C 3.04 1.14 2.62
C 1.65 0.94 2.02
C 1.61 -0.28 1.15
Br 2.56 -0.03 -0.56
O 1.12 -1.33 1.40
C -1.40 0.32 -0.77
C -1.15 1.41 -0.09
C -1.70 -0.73 -1.49
C -0.90 -2.02 -1.44
Si -3.17 -0.61 -2.63
H 3.78 1.27 1.84
H 3.04 2.02 3.25
H 3.32 0.28 3.22
H 0.90 0.80 2.80
H 1.37 1.80 1.41
H -0.49 2.17 -0.48
H -1.59 1.57 0.89
H -1.55 -2.85 -1.15
H -0.51 -2.25 -2.43
H -0.08 -1.96 -0.74
H -3.77 0.73 -2.52
H -4.17 -1.64 -2.27
H -2.74 -0.86 -4.02

Changing bonds at start, saddle and product (Å; atoms numbered as listed): O5–C6 1.40, 2.17, 3.71; C7–H15 1.09, 1.30, 2.96; C2–H15 3.36, 1.50, 1.09